Reactions found by calculation (electronic energies, gas phase; products apart; ±0.02 eV)

reactant: C[N:3](C)C/C(=C/[SH:2])[OH:1]
product: C[NH+:3](C)C/C(=C/[S-:2])[OH:1]
bonds: broken O1–H4, S2–H5; formed O1–H5, N3–H4
reaction energy: 1.03 eV
barrier: 1.31 eV

reactant: C[N:3]([CH2:2]/C(O)=[CH:1]/S)[CH3:4]
product: C[N:3]=[CH2:4].OC([CH2:1]S)=[CH2:2]
bonds: broken C2–N3, C4–H5; formed C1–H5
reaction energy: 0.83 eV
barrier: 2.74 eV

reactant: CN(C)[CH2:3]/[C:1](=C/S)[OH:2]
product: CN(C)[CH3:3].SC=[C:1]=[O:2]
bonds: broken C1–C3, O2–H4; formed C3–H4
reaction energy: 1.05 eV
barrier: 4.18 eV